Computed reactions, easiest found (gas phase, no zero-point energy; relative to separate molecules; from a machine-learned potential)

reaction, barrier, reaction energy (kJ/mol)
CC1SCC1=O.NC(F)C1CC1 >> C[C@H]1SC[C@]1(O)N[C@H](F)C1CC1  154 ± 4  -32 ± 4
CC1SCC1=O.NC(F)C1CC1 >> C[C@H](SCC=O)[C@H]1C[C@@H]1[C@@H](N)F  369 ± 9  -42 ± 4
B[Si]1(NC)CCN1[SiH3] >> [BH3-][Si]1(NC)CC=[N+]1[SiH3]  113 ± 2  +33 ± 2